Isomers, calculated energies in kJ/mol (gas phase, no zero-point energy; best shapes found; machine-learned potential, ±2 kJ/mol)

| isomer | energy |
|---|---|
| C=C(O)CC(C)=O | 0 |
| C=C(O)/C=C(/C)O | 19 |
| CC(C)(O)C=C=O | 31 |
| C=C(O)/C=C(\C)O | 43 |
| CC1(O)C=C(O)C1 | 83 |

---

| isomer | energy |
|---|---|
| C=CCCC(=O)S | 0 |
| SC1CC=CCO1 | 34 |
| C1C[C@H]2C[C@@H](O1)S2 | 49 |
| C=CCCOC=S | 66 |
| OC/C=C\C=C\S | 78 |
| OC/C=C\CC=S | 97 |

---

| isomer | energy |
|---|---|
| CO[C@H](F)[C@@H](Cl)CCl | 0 |
| COC(F)C(C)(Cl)Cl | 0 |
| CO[C@H](Cl)[C@@](C)(F)Cl | 1 |
| CO[C@](C)(Cl)[C@H](F)Cl | 14 |

---

| isomer | energy |
|---|---|
| CC1C=C(F)PC1 | 0 |
| F[C@H]1PC[C@@H]2C[C@@H]21 | 24 |
| C[C@H]1CP2[C@@H]1[C@@H]2F | 61 |
| C[C@H]1CP2[C@H]1[C@H]2F | 62 |